Loss of water, calculated barrier and reaction energy (gas phase, no zero-point energy; products apart; closed-shell steps only; ±0.6 kcal/mol)

barrier, reaction energy in kcal/mol
C/C(O)=C(/C)OP>>C=C=C(C)OP.O  83.7  27.8
CC1(O)NC/C(=C/NO)C1=O>>CC1(O)NCC(=C=N)C1=O.O  74.7  -15.3
CCOC(O)(CC=N)CCO>>C=CC(O)(CC=N)OCC.O  77.4  11.8
C=C(C)[C@H](Cl)C[C@@H](C)O>>C=CCC(Cl)C(=C)C.O  69.6  14.6
Cc1n[nH]c(CO)c1C>>C=c1[nH]nc(C)c1=C.O  78.3  30.6
CO[C@](C)(Cl)[C@](C)(N)O>>C=C(N)C(C)(Cl)OC.O  65.5  19.4
CCC(S)(CS)P(N)O>>CCC(S)(CS)P=N.O  52.1  41.2
CC1(O)NCCNO1>>CC1=NCCNO1.O  47.0  9.5
CC(C)C#CC(N)(O)O>>CC(C)C#CC(=N)O.O  54.2  5.1
CC[C@](C)(Cl)[C@H](C)C(O)O>>CCC(C)(Cl)/C(C)=C/O.O  68.0  15.8